Computed reactions, easiest found (gas phase, electronic energies; relative to the pair in contact; products in contact)

product, barrier, reaction energy (kcal/mol)

C=COC.C=[NH2+]
C/C=[O+]\C.C=N	12.5 ± 0.4	+10.1 ± 0.4
C/C=[O+]/C.C=N	12.6 ± 0.4	+8.9 ± 0.4
C=C[NH2+]COC	43.8 ± 0.5	-9.9 ± 0.4
C=COC[NH2+]C	51.6 ± 0.5	-15.3 ± 0.4
C=C[NH+]=C.CO	56.9 ± 0.4	-5.3 ± 0.4
C=COCC[NH3+]	65.7 ± 0.4	-21.2 ± 0.4
C=CO.C=[NH+]C	66.7 ± 0.5	-8.6 ± 0.4
C=C[N+](=O)[O-].[CH2-]C#N
C=C=NCC=[N+]([O-])[O-]	3.4 ± 0.6	-4.4 ± 0.6
C=CN=O.N#CC[O-]	12.8 ± 2.1	-14.1 ± 2.1
C=CCC#N.O=N[O-]	29.7 ± 0.6	-42.3 ± 0.6
C=C=NC=C.O=N[O-]	38.9 ± 0.6	-6.2 ± 0.6
C=C.[OH-]
O.[CH-]=C	8.5 ± 0.2	+8.0 ± 0.2
C#CCC=C.O=[N+]=O
C#C/C=C\C[N+](=O)O	1.1 ± 0.6	-36.3 ± 0.6
C=CCOC.O=P([O-])(O)O
COCCCOP(=O)([O-])O	31.7 ± 0.7	-8.5 ± 0.7
COCC(C)OP(=O)([O-])O	35.6 ± 0.7	-11.2 ± 0.7
C=CCOP(=O)(O)O.C[O-]	58.9 ± 0.7	+53.7 ± 0.7
C=C.COCOP(=O)([O-])O	86.6 ± 0.7	+7.1 ± 0.7
C=CC1CC1.[Cl-]
C=C[CH-]CCCl	38.4 ± 0.4	+37.0 ± 0.4
C=CC([CH2-])CCl	77.0 ± 2.0	+62.8 ± 0.4
C=CCC#N.[OH-]
O.[CH-]=CCC#N	11.3 ± 0.4	+10.1 ± 0.4
C=CBr.C[O-]
C=[C-]Br.CO	1.2 ± 0.3	-4.4 ± 0.4
C#C.CO.[Br-]	2.5 ± 0.4	-30.7 ± 0.5
C=CP(C)C.[NH4+]
C=C[PH+](C)C.N	1.5 ± 0.4	-6.7 ± 0.4
C[CH+]P(C)C.N	23.7 ± 0.4	+9.8 ± 0.4
C=CCC(C)=O.C=C[O-]
C=C/C=C(\C)[O-].C=CO	9.7 ± 0.4	+1.1 ± 0.4
C=CCC(=C)[O-].C=CO	10.6 ± 0.4	+8.3 ± 0.4
C=C/C=C(\C)[O-].CC=O	17.3 ± 0.4	-5.3 ± 0.4
C=CCC(=C)[O-].CC=O	24.1 ± 0.4	+5.9 ± 0.4
C=C(C)[O-].C=COC=C	47.1 ± 0.4	+21.9 ± 0.4
C#C.C=C(C)[O-].C=CO	63.2 ± 0.4	+35.0 ± 0.4
C=Cc1ccncc1.CC#[O+]
C=C=O.C[CH+]c1ccncc1	24.5 ± 0.8	+17.7 ± 0.8
C=CC(C)=O.O=[N+]=O
CC1=CCO[N+](=O)O1	23.3 ± 0.6	+10.7 ± 0.6